Calculated reaction energies (electronic energies, gas phase; reactants and products apart; closed-shell steps only)

reaction, reaction energy (kcal/mol)
BC1=CCCC1OC>>BC1=CCCC1.C=O,10.4 ± 0.6
BC1=CCCC1OC>>BC1=CCC=C1.CO,12.0 ± 0.6
BC1=CCCC1OC>>[BH3-]C1=CCC/C1=[O+]\C,30.9 ± 0.6
CC[C@]1(C)NOCC2=C[C@H]21>>C=C1C[C@H]1[C@](C)(CC)N=O,-9.2 ± 0.7
CC[C@]1(C)NOCC2=C[C@H]21>>CC[C@@]1(C)[C@@H]2C[C@@]23CON31,4.9 ± 0.7
NCNN=C1CC1>>C=NN=C1CC1.N,12.1 ± 0.5
C/C=C(/ON)C(C)OC>>C=C/C(=C\C)ON.CO,15.3 ± 0.6
CC(N)NN(C)C>>C/C=N/N(C)C.N,10.3 ± 0.5
CC(N)NN(C)C>>C/C=N\N(C)C.N,11.0 ± 0.5
CC(N)NN(C)C>>C=CNN(C)C.N,17.9 ± 0.5
CC(N)NN(C)C>>C.CN(C)NC=N,10.1 ± 0.5
C=C1CNC1(N)C#CN>>C=C(CN)C(N)=C=C=N,-18.2 ± 0.6
C=C1CNC1(N)C#CN>>C=CCNC(=N)C#CN,-19.5 ± 0.6
C=C1CNC1(N)C#CN>>C#CCNC(N)=C=CN,2.6 ± 0.6
C=C1CNC1(N)C#CN>>C#CN.C=C1CN=C1N,11.4 ± 0.6
C=C1CNC1(N)C#CN>>C=C1CN=C1C#CN.N,9.9 ± 0.6
C=CC#CC=C=C(O)CO>>C=C/C=C1C=C\1C(=O)CO,-2.7 ± 0.5
C=CC#CC=C=C(O)CO>>C=CC#C/C=C\C(=O)CO,-29.1 ± 0.4
C=CC#CC=C=C(O)CO>>C=CC#CC1C=C(O)CO1,-18.5 ± 0.5
BCC1(C)CCN1>>[BH2-]=CC1(C)CC[NH2+]1,25.1 ± 0.5
BCC1(C)CCN1>>BCC(C)=N.C=C,9.7 ± 0.5
BCC1(C)CCN1>>BCC(=C)C.C=N,13.1 ± 0.5
BCC1(C)CCN1>>C=C1C[BH2-][NH2+]CC1,-36.1 ± 0.5
CC(C)(C)C(C)(C)CPS>>CC(C)(C)C(C)(C)C.P=S,20.4 ± 0.7
CC(C)(C)C(C)(C)CPS>>C.CC(C)(C)C1(C)CP1S,12.9 ± 0.7
CC(C)(C)C(C)(C)CPS>>CC(C)(CP)C(C)(C)CS,16.9 ± 0.7
CC(C)(C)C(C)(C)CPS>>C=C(C)CPS.CC(C)C,18.3 ± 0.7
CC(C)(C)C(C)(C)CPS>>C=C(C)C.CC(C)CPS,18.6 ± 0.7
C#CCOCC.CC1=C(C=S)C1>>CCOCC1=CC2(C)CC2=CS1,-61.2 ± 0.8
C#CCOCC.CC1=C(C=S)C1>>CCOC=C=CSCC1=C(C)C1,-23.7 ± 0.8
C#CCOCC.CC1=C(C=S)C1>>CCOCC#CS/C=C1/CC1C,-32.2 ± 0.8
C#CCOCC.CC1=C(C=S)C1>>C=C(COCC)C1(C=S)CC1=C,-47.1 ± 0.8
C[BH2-]N(C#[NH+])Cc1ccccc1>>C[BH2-][N+]1(C#N)CC12C=CC=CC2,38.2 ± 0.8
O=C(CCl)ON1CCC1>>C1=NCC1.O=C(O)CCl,-18.5 ± 0.6
O=C(CCl)ON1CCC1>>O=C(CCl)OCN1CC1,-23.6 ± 0.6
O=C(CCl)ON1CCC1>>C=CCNOC(=O)CCl,-3.6 ± 0.6
O=C(CCl)ON1CCC1>>O/C(=C/Cl)ON1CCC1,20.7 ± 0.6
O=C(CCl)ON1CCC1>>O=NCCCC(=O)CCl,3.1 ± 0.6